Calculated reaction path (gas phase, no zero-point energy; from a machine-learned potential, ±2 kJ/mol)

CN1C=C(O)CC1=O → C[N+]1=CC(O)C=C1[O-] ([1,2] hydrogen shift)

Start (Å)
C -2.17 0.46 -0.21
N -0.79 0.08 -0.04
C 0.27 0.45 -0.90
C 1.43 -0.01 -0.42
O 2.69 0.09 -0.90
C 1.19 -0.75 0.86
C -0.33 -0.63 1.04
O -1.00 -1.06 1.95
H -2.54 0.12 -1.18
H -2.74 -0.02 0.58
H -2.29 1.54 -0.14
H 0.07 1.02 -1.79
H 2.68 0.59 -1.72
H 1.47 -1.80 0.80
H 1.70 -0.30 1.71

Saddle point (Å), 236 kJ/mol above the start
C -2.14 0.50 -0.07
N -0.78 0.02 -0.06
C 0.22 0.46 -0.86
C 1.42 -0.09 -0.39
O 2.61 -0.21 -1.05
C 1.07 -1.00 0.73
C -0.34 -0.89 0.95
O -1.10 -1.38 1.78
H -2.61 0.28 -1.03
H -2.66 -0.04 0.72
H -2.17 1.57 0.12
H 0.04 1.10 -1.71
H 2.80 0.61 -1.51
H 1.78 -1.56 1.31
H 1.50 0.42 0.71

Product (Å), 146 kJ/mol from the start
C -2.21 0.35 -0.20
N -0.80 0.14 -0.01
C 0.19 0.70 -0.58
C 1.50 0.12 -0.09
O 2.23 -0.39 -1.21
C 1.08 -0.92 0.87
C -0.27 -1.00 1.04
O -1.16 -1.57 1.64
H -2.51 -0.00 -1.19
H -2.71 -0.24 0.56
H -2.46 1.41 -0.10
H 0.10 1.44 -1.36
H 2.80 0.31 -1.54
H 1.77 -1.52 1.43
H 2.08 0.93 0.37

Changing bonds at start, saddle and product (Å; atoms numbered as listed): C6–H15 1.09, 1.48, 2.16; C4–H15 2.16, 1.21, 1.10


CC12CNC(Cl)=C1O2 → CC1=C([O-])C(Cl)=[NH+]C1 (ring opening)

Start (Å)
C -1.67 -0.64 0.82
C -0.40 -0.51 0.05
C 0.84 0.09 0.71
N 1.35 1.00 -0.33
C 0.79 0.68 -1.52
Cl 1.56 1.12 -2.97
C -0.32 -0.12 -1.35
O -0.24 -1.51 -1.01
H -1.58 -1.41 1.59
H -1.91 0.31 1.31
H -2.48 -0.90 0.15
H 0.54 0.64 1.60
H 1.61 -0.64 0.99
H 1.79 1.89 -0.13

Saddle point (Å), 27 kJ/mol above the start
C -1.56 -0.67 0.98
C -0.34 -0.43 0.19
C 1.00 0.05 0.71
N 1.35 1.12 -0.27
C 0.73 0.71 -1.50
Cl 1.53 0.96 -2.99
C -0.23 -0.20 -1.21
O -0.51 -1.49 -1.32
H -1.45 -1.53 1.64
H -1.74 0.21 1.61
H -2.41 -0.83 0.33
H 0.93 0.44 1.72
H 1.76 -0.72 0.67
H 1.08 2.05 0.04

Product (Å), -233 kJ/mol from the start
C -1.32 -1.14 1.06
C -0.38 -0.33 0.25
C 0.71 0.50 0.84
N 1.37 1.07 -0.33
C 0.76 0.64 -1.41
Cl 1.27 1.12 -2.95
C -0.37 -0.26 -1.16
O -1.07 -0.79 -2.03
H -0.83 -2.00 1.52
H -1.79 -0.56 1.85
H -2.10 -1.52 0.39
H 0.33 1.31 1.47
H 1.43 -0.08 1.41
H 2.14 1.71 -0.31

Bond lengths, start to saddle to product (Å; atoms in order): C2–O8 1.46, 1.85, 2.43